Computed reactions, easiest found (electronic energies, gas phase; ±0.6 kcal/mol)

**CC(C)=C1CCCSN1**

| product | barrier (kcal/mol) | reaction energy (kcal/mol) |
|---|---|---|
| CC(C)C(=N)CCC=S | 46 | 1 |
| CC1(C)C2CCCSN21 | 69 | 12 |